Easiest reactions found, calculated (gas phase, electronic energies; reactants and products apart; ±0.6 kcal/mol)

Reactions of COC1(O)CNCCO1
* COC(=O)CNCCO, ΔE -3.8 kcal/mol, Ea = 44.2 kcal/mol
* CO.O=C1CNCCO1, ΔE 8.5 kcal/mol, Ea = 44.5 kcal/mol
* COC1=CNCCO1.O, ΔE 23.4 kcal/mol, Ea = 63.0 kcal/mol
* CO.OC1=CNCCO1, ΔE 27.1 kcal/mol, Ea = 71.4 kcal/mol
* COCCNCC(=O)O, ΔE -3.1 kcal/mol, Ea = 76.4 kcal/mol
* C=CNCC(O)(O)OC, ΔE 4.6 kcal/mol, Ea = 82.0 kcal/mol
* C.O=CCNCC(=O)O, ΔE -4.1 kcal/mol, Ea = 92.0 kcal/mol

---

Reactions of C=C(ON)SSCC
* CC(=S)ON.CC=S, ΔE 10.7 kcal/mol, Ea = 37.0 kcal/mol

---

Reactions of C/C=C(\N)C(C)(N)N=O
* C/C(N)=C(\N)C(C)N=O, ΔE 5.1 kcal/mol, Ea = 21.6 kcal/mol
* C/C(N)=N\O.CC=C=N, ΔE 11.2 kcal/mol, Ea = 41.1 kcal/mol
* C/C(N)=N/O.CC=C=N, ΔE 7.0 kcal/mol, Ea = 53.5 kcal/mol

---

Reactions of ClC/C=C/c1ccco1.[CH2-][S+](C)C
* C[S+](C)CC1C=C(/C=C/CCl)O[CH-]1, ΔE 33.5 kcal/mol, Ea = 41.7 kcal/mol